Calculated reactions and barriers (gas phase, no zero-point energy; reactants and products apart; closed-shell steps only)

C[CH:1](C)[O:2][CH:3](N=[S:4])ON → C[C:1](C)=[O:2].NO/[CH:3]=N/[SH:4] (loss of acetone): broken C1–H5, O2–C3; formed S4–H5; activation energy 23.1 ± 2.1 kcal/mol; reaction energy -15.7 ± 2.1 kcal/mol

CC(C)[O:1][CH:2](N=[S:3])ON → CC(C)[O:1][S:3]/N=[CH:2]\ON ([1,3] shift of a group): broken O1–C2; formed O1–S3; activation energy 50.7 ± 2.1 kcal/mol; reaction energy -17.0 ± 2.1 kcal/mol

CC(C)O[CH:1](N=[S:2])ON → CC(C)O/[C:1](=N\[SH:2])ON ([1,3] hydrogen shift): broken C1–H3; formed S2–H3; activation energy 56.8 ± 2.1 kcal/mol; reaction energy -28.2 ± 2.1 kcal/mol


BrC1C[CH:1]=C[S:2]1.C/[C:3](Cl)=[CH:4]\OS → C[C:3]1(Cl)[S+:2]2[CH-][CH:1](CC2Br)[CH:4]1OS (cycloaddition): formed C1–C4, S2–C3; activation energy 28.9 ± 0.9 kcal/mol; reaction energy 19.4 ± 0.9 kcal/mol

BrC1S[CH:2]=C[CH2:1]1.C/[C:3](Cl)=[CH:4]\OS → C[C@H:3](Cl)[C@H:4](OS)[C@H:2]1C=[CH:1][C@H](Br)S1 (addition): broken C1–H5; formed C2–C4, H5–C3; activation energy 35.7 ± 0.9 kcal/mol; reaction energy -25.4 ± 0.8 kcal/mol

BrC1S[CH:2]=C[CH2:1]1.C/[C:3](Cl)=[CH:4]\OS → C[C@:3](Cl)([C@@H:2]1C=[CH:1][C@H](Br)S1)[CH2:4]OS (addition): broken C1–H5; formed C2–C3, H5–C4; activation energy 40.8 ± 0.8 kcal/mol; reaction energy -28.1 ± 0.8 kcal/mol


C[C:3](=N)[O:2][CH2:1][N+:4](=O)[O-:5] → C[C:3](=N)[O:5][N:4]=O.[CH2:1]=[O:2] (loss of formaldehyde): broken C1–N4, O2–C3; formed C3–O5; activation energy 58.6 ± 0.6 kcal/mol; reaction energy 20.5 ± 0.6 kcal/mol

CC(=N)O[CH2:1][N+:2](=O)[O-:3] → CC(=N)O[CH2:1][O:3][N:2]=O ([1,2] shift of a group): broken C1–N2; formed C1–O3; activation energy 60.5 ± 0.6 kcal/mol; reaction energy -0.5 ± 0.6 kcal/mol

CC(=N)O[CH2:1][N+](=O)[O-:2] → CC(=N)O/[CH:1]=[N+](\[O-])[OH:2] ([1,3] hydrogen shift): broken C1–H3; formed O2–H3; activation energy 67.3 ± 0.6 kcal/mol; reaction energy 17.8 ± 0.6 kcal/mol

N=C(OC[N+](=O)[O-:2])[CH3:1] → [NH-]C(OC[N+](=O)[OH:2])=[CH2:1] ([1,6] hydrogen shift): broken C1–H3; formed O2–H3; activation energy 68.8 ± 2.1 kcal/mol; reaction energy 59.3 ± 2.1 kcal/mol


COCC[O:1][C:2](Cc1ccc(N)cc1)=[NH:3] → COCC[OH:1].Nc1ccc(C[C:2]#[N:3])cc1 (fragmentation): broken O1–C2, N3–H4; formed O1–H4; activation energy 67.3 ± 1.1 kcal/mol; reaction energy 11.4 ± 1.1 kcal/mol